Reactions found by calculation (gas phase, no zero-point energy; reactants and products apart; closed-shell steps only)

CS/[CH:2]=[N:3]\Br.FC[NH:1]CCCl>>CS[CH:2]([N:1](CF)CCCl)[NH:3]Br
broken N1-H4; formed N1-C2, H4-N3
barrier 2.09 ± 0.03 eV; ΔE -0.16 ± 0.03 eV


C(=C=[CH2:2])=C1SS1.S=C/C(Br)=[CH:1]\Cl>>[S-]/C=C(/Br)[CH:1](Cl)[CH2:2]C#CC1=[S+]S1
formed C1-C2
barrier 0.63 ± 0.09 eV; ΔE -0.02 ± 0.09 eV

C=C=[C:3]=[C:4]1SS1.Cl/[CH:2]=C(/Br)C=[S:1]>>C=C=[C:3]1[S:1]C=C(Br)[CH:2](Cl)[C:4]12SS2
formed S1-C3, C2-C4
barrier 0.63 ± 0.10 eV; ΔE -2.79 ± 0.04 eV


COC1C[SiH2:1][N:2](C)[CH2:3]1>>COC(C[SiH3:1])/[CH:3]=[N:2]/C
broken Si1-N2, C3-H4; formed Si1-H4
barrier 3.44 ± 0.02 eV; ΔE 1.20 ± 0.02 eV

CN1C[CH:3]([O:2][CH3:1])C[SiH2]1>>CN1C[CH2:3]C[SiH2]1.[CH2:1]=[O:2]
broken C1-H4, O2-C3; formed C3-H4
barrier 3.85 ± 0.09 eV; ΔE 0.50 ± 0.02 eV